Computed reactions, easiest found (gas phase, electronic energies; products apart; closed-shell steps only; from a machine-learned potential)

reaction, barrier, reaction energy (kcal/mol)
C=C1CCCC(CC)=N1>>CCC1=CCCC(C)=N1  61 ± 1  -1 ± 1
C=C1CCCC(CC)=N1>>CCC12CCCC(=N1)C2  67 ± 1  +49 ± 1
C=C1CCCC(CC)=N1>>CC1=NC2(CCC1)CC2  91 ± 1  +8 ± 1
C=CC(OC/C=C\C)S(C)(=O)=O>>C/C=C/S(C)(=O)=O.C/C=C\C=O  49 ± 1  -1 ± 1
C=CC(OC/C=C\C)S(C)(=O)=O>>CC1CC=C(S(C)(=O)=O)OCC1  50 ± 1  -24 ± 1
CC(C)(C)C1C=CC(CCO)=[O+]1>>CC(C)(C)C1C=[O+]/C(=C/CO)C1  74 ± 1  +22 ± 1
CC(N)(F)/N=C/F>>CC(=N)/N=C/F.F  45 ± 1  +14 ± 1
CC(N)(F)/N=C/F>>CC(=N)F.N=CF  63 ± 1  +14 ± 1
CC(N)(F)/N=C/F>>C.N=C(F)/N=C/F  105 ± 1  +19 ± 1
CC(Cl)C#CCCl>>CC=C=C(Cl)CCl  54 ± 1  -2 ± 1
CC(Cl)C#CCCl>>C=CC#CCCl.Cl  56 ± 1  +16 ± 1
CC(Cl)C#CCCl>>CC=C=C=CCl.Cl  57 ± 1  +23 ± 1
CC(Cl)C#CCCl>>C=C=C(Cl)C(C)Cl  58 ± 1  -2 ± 1
CC(Cl)C#CCCl>>C=C=C=C(C)Cl.Cl  60 ± 1  +21 ± 1
CC(Cl)C#CCCl>>CC1C(Cl)=C1CCl  66 ± 2  +18 ± 1
C=CC(OC/C=C/C(C)=O)N(C)C>>C=C=CC(C)=O.C=CC(O)N(C)C  74 ± 1  +25 ± 1
C=CC(OC/C=C/C(C)=O)N(C)C>>C=CC(OC/C=C/C)N(C)C.[C-]#[O+]  120 ± 2  +9 ± 1